Lowest calculated barriers found (gas phase, no zero-point energy; relative to separate molecules; closed-shell steps only; from a machine-learned potential, ±3 kJ/mol)

Reactant: C=C(C)COCOC.CS
Product: COCOCC(C)CSC
Barrier: 250 kJ/mol
Reaction energy: -90 kJ/mol